Loss of hydrogen chloride, calculated (gas phase, electronic energies; products apart; closed-shell steps only; ±0.6 kcal/mol)

barrier, reaction energy in kcal/mol
- CCC(S)(Cl)C(C)(C)C=O → CCC(=S)C(C)(C)C=O.Cl: 40, 11
- N=C1CCC1(S)Cl → Cl.N=C1CC=C1S: 48, 17
- CC1=C(C(N)(F)Cl)OCS1 → C=C1SCO/C1=C(\N)F.Cl: 30, 20
- CCC(Cl)C/C(C)=C/NC → C/C=C/C/C(C)=C/NC.Cl: 56, 20
- CC(C)=C(Cl)CCN → CC(C)=C=CCN.Cl: 63, 30
- O=CC(Cl)C(=O)Cl → Cl.O=C=C(Cl)C=O: 50, 22